[4+2] cycloaddition, calculated reaction energy and barrier (gas phase, no zero-point energy; relative to separate molecules; machine-learned potential, ±0.9 kcal/mol)

reaction energy, barrier in kcal/mol
C=c1osc(=S)c1=C.N=C1CC1=S | C=C1OSC2(NC3=C(C3)SS2)C1=C | -16.1 | 20.0
C#CCOC=N.N=c1oocc1Cl | N=COCC1=CC2OOC(=C2Cl)N1 | 5.2 | 47.5
C=NC(=S)Cl.N=C1C=CC1Br | ClC1=NCN[C@]2(C=C[C@H]2Br)S1 | -34.4 | 1.4
C=C(C)/C=C/Br.O=C(Br)NON1OO1 | CC1=C[C@H](Br)O[C@@](Br)(NON2OO2)C1 | -14.9 | 29.9
C#CPCOC.NC(=S)c1ccno1 | COCPC1=CN2C=CC1(C(N)=S)O2 | 6.5 | 37.5
C=C1N=N1.CNC(C)C#N | CNC(C)C1=NCC2=NN21 | -0.7 | 38.8
C=C1CN=C1N.Cc1csc(=O)n1C | CN1C(=O)S[C@H]2CC3=C(N)N(C3)[C@]21C | 29.4 | 42.4
C=NC(=S)Cl.N=C1C=CC1Br | N=C1[C@H](Br)[C@H]2CN=C(Cl)S[C@@H]12 | -45.7 | 11.0
N#CC1=CCS1.NOC(=S)Cl | NO[C@]1(Cl)N=C=C2SC[C@@H]2S1 | 23.4 | 39.8
C1=CC2=C(CS2)O1.SC1=CCO1 | S[C@]12OC[C@H]1[C@H]1C=C3SC[C@]32O1 | -30.7 | 16.9